Calculated reaction path (electronic energies, gas phase; from a machine-learned potential, ±0.6 kcal/mol)

N[C@@H](O)[C@@H]1OCSC1=O → N.O=CC1OCSC1=O (loss of ammonia)

Start (Å)
N -0.121 0.839 -2.053
C -0.053 1.090 -0.632
O -1.077 1.979 -0.276
C -0.205 -0.241 0.102
O -0.285 0.004 1.483
C -0.068 -1.188 2.178
S 1.368 -2.007 1.398
C 0.984 -1.190 -0.123
O 1.563 -1.354 -1.164
H 0.101 1.690 -2.553
H 0.550 0.128 -2.321
H 0.869 1.564 -0.286
H -1.849 1.714 -0.789
H -1.105 -0.753 -0.266
H -0.930 -1.856 2.111
H 0.157 -0.954 3.213

Saddle point (Å), 40 kcal/mol above the start
N -0.103 0.987 -1.979
C -0.279 1.159 -0.466
O -1.478 1.771 -0.508
C -0.292 -0.211 0.229
O -0.188 0.029 1.611
C 0.137 -1.158 2.270
S 1.458 -1.965 1.293
C 0.838 -1.174 -0.155
O 1.221 -1.380 -1.282
H 0.563 1.645 -2.364
H 0.116 0.047 -2.302
H 0.559 1.740 -0.058
H -1.200 1.436 -1.835
H -1.240 -0.707 -0.018
H -0.717 -1.836 2.325
H 0.505 -0.918 3.262

Product (Å), 10 kcal/mol from the start
N 1.663 1.206 -1.771
C -1.015 1.150 -0.312
O -1.624 1.351 -1.329
C -1.047 -0.195 0.386
O -0.687 -0.012 1.729
C -0.252 -1.231 2.277
S 0.824 -2.021 1.040
C -0.048 -1.179 -0.258
O 0.104 -1.352 -1.432
H 2.396 1.798 -2.139
H 1.949 0.248 -1.931
H -0.384 1.904 0.181
H 0.852 1.349 -2.361
H -2.043 -0.639 0.273
H -1.095 -1.890 2.490
H 0.308 -1.017 3.181

Changing bonds at start, saddle and product (Å; atoms numbered as listed): N1–C2 1.44, 1.53, 3.05; O3–H13 0.96, 1.40, 2.68; N1–H13 2.31, 1.19, 1.01